Computed reactions, easiest found (gas phase, electronic energies; reactants and products apart)

Reactions of O=CC(CO)OP(=O)(O)O
- O=CC1COP(O)(O)(O)O1: barrier 1.09 ± 0.03 eV   ΔE = 0.41 ± 0.03 eV
- O=P1(O)OC(O)C(CO)O1: barrier 1.10 ± 0.03 eV   ΔE = -0.02 ± 0.03 eV
- O=P(O)(O)O/C(=C\O)CO: barrier 1.59 ± 0.03 eV   ΔE = 0.28 ± 0.03 eV
- O=P(O)(O)O[C@H]1CO[C@H]1O: barrier 2.53 ± 0.03 eV   ΔE = 0.51 ± 0.03 eV


Reactions of C=C(S)OC(=O)C(C)O
- C=C=S.CC(O)C(=O)O: barrier 1.12 ± 0.03 eV   ΔE = 0.53 ± 0.03 eV
- CC(=S)OC(=O)C(C)O: barrier 2.35 ± 0.03 eV   ΔE = -0.28 ± 0.03 eV
- C=C(S)O/C(O)=C(/C)O: barrier 3.52 ± 0.03 eV   ΔE = 1.16 ± 0.03 eV


Reactions of C=C1CC1C#N.N#COC1C=N1
- N#COC1=N[C@H]1C[C@@H]1C[C@H]1C#N: barrier 1.51 ± 0.09 eV   ΔE = -1.44 ± 0.04 eV